Lowest calculated barriers found (gas phase, no zero-point energy; products apart; from a machine-learned potential)

CC1=NCC1(C)N(O)S
- CC1=C(C)NC1.O=NS: energy change 21.5 ± 0.6 kcal/mol; Ea = 34.7 ± 0.7 kcal/mol
- C=N/C(C)=C(\C)N(O)S: energy change 2.8 ± 0.6 kcal/mol; Ea = 35.1 ± 0.6 kcal/mol
- CC1=NCC1(C)N=S.O: energy change -10.3 ± 2.1 kcal/mol; Ea = 38.7 ± 0.6 kcal/mol
- CC1=NCC1(C)/N=[SH]\O: energy change -3.7 ± 0.6 kcal/mol; Ea = 42.6 ± 0.6 kcal/mol
- CC1=NCC1(C)N=O.S: energy change 12.7 ± 0.6 kcal/mol; Ea = 52.5 ± 2.1 kcal/mol

* * *

C[C@H]1C[C@H](S)S1
- CC(S)CC=S: energy change 2.8 ± 0.4 kcal/mol; Ea = 40.8 ± 0.4 kcal/mol